[1,3] hydrogen shift, calculated barrier (electronic energies, gas phase; closed-shell steps only)

(barrier; kcal/mol)
- NC(=O)CC#CBr → N=C(O)CC#CBr: 47 ± 1
- CN1C(C=S)CP1N → CN1/C(=C/S)CP1N: 57 ± 1
- CC(=O)CC#CS → C/C(O)=C\C#CS: 61 ± 1
- CC#CCC(=O)O → CC#CC=C(O)O: 73 ± 1
- CC(=O)OC#CCC#N → C=C(O)OC#CCC#N: 78 ± 1
- CC1=NNCC1(C)O → C[C@H]1N=NC[C@@]1(C)O: 106 ± 2